Calculated start, saddle point and product (electronic energies, gas phase; from a machine-learned potential, ±2 kJ/mol)

CC(F)(CO)C(S)=C=O → CC1(F)COC(O)=C1S

Start (Å)
C -1.35 -1.18 -0.19
C -0.09 -0.35 -0.28
F 0.52 -0.70 -1.50
C 0.87 -0.74 0.82
O 1.98 0.14 0.78
C -0.37 1.12 -0.30
S -1.75 1.85 -1.11
C 0.46 2.05 0.17
O 1.07 2.95 0.56
H -1.91 -0.93 0.72
H -1.09 -2.23 -0.17
H -1.99 -0.98 -1.04
H 1.18 -1.77 0.64
H 0.34 -0.68 1.77
H 2.50 0.02 1.58
H -1.29 1.84 -2.36

Saddle point (Å), 169 kJ/mol above the start
C -1.42 -1.26 -0.19
C -0.13 -0.50 -0.38
F 0.44 -0.96 -1.58
C 0.88 -0.77 0.74
O 1.69 0.44 0.72
C -0.25 0.99 -0.38
S -1.60 1.91 -0.99
C 0.78 1.52 0.30
O 1.29 2.50 0.92
H -1.92 -0.95 0.72
H -1.22 -2.33 -0.16
H -2.08 -1.05 -1.03
H 1.53 -1.62 0.53
H 0.40 -0.86 1.71
H 1.92 1.35 1.42
H -1.21 2.00 -2.27

Product (Å), -54 kJ/mol from the start
C -1.50 -1.31 -0.17
C -0.20 -0.56 -0.36
F 0.28 -0.91 -1.64
C 0.88 -0.92 0.66
O 1.59 0.31 0.97
C -0.25 0.92 -0.23
S -1.44 1.98 -0.94
C 0.83 1.30 0.48
O 1.25 2.53 0.76
H -1.94 -1.06 0.79
H -1.33 -2.38 -0.23
H -2.20 -1.01 -0.95
H 1.60 -1.63 0.25
H 0.45 -1.29 1.59
H 2.02 2.45 1.33
H -0.97 1.98 -2.20

Bond lengths, start to saddle to product (Å; atoms in order): O5-H15 0.96, 1.17, 2.22; O5-C8 2.52, 1.48, 1.35; O9-H15 3.42, 1.41, 0.96


C[C@@H]1C[C@](C)(F)[C@@H]1Cl → CC1=C[C@@H](C)[C@H]1Cl.F (loss of hydrogen fluoride)

Start (Å)
C 1.67 -0.91 1.20
C 0.96 0.34 0.72
C -0.58 0.32 0.95
C -0.79 -0.11 -0.52
C -1.92 0.44 -1.33
F -0.84 -1.50 -0.58
C 0.64 0.38 -0.79
Cl 1.63 -0.53 -1.94
H 2.70 -0.93 0.86
H 1.66 -0.94 2.29
H 1.17 -1.81 0.83
H 1.47 1.23 1.08
H -0.95 -0.40 1.68
H -1.00 1.30 1.14
H -2.87 0.06 -0.96
H -1.94 1.53 -1.27
H -1.81 0.14 -2.37
H 0.61 1.41 -1.15

Saddle point (Å), 267 kJ/mol above the start
C 1.73 -0.75 1.32
C 0.96 0.42 0.75
C -0.58 0.38 0.89
C -0.79 0.27 -0.51
C -1.94 0.47 -1.40
F -1.00 -1.69 -0.30
C 0.68 0.41 -0.79
Cl 1.50 -0.71 -1.86
H 2.77 -0.71 1.01
H 1.69 -0.73 2.41
H 1.30 -1.70 0.98
H 1.41 1.36 1.05
H -0.83 -0.86 0.72
H -1.22 0.84 1.63
H -2.87 0.19 -0.90
H -1.99 1.53 -1.65
H -1.83 -0.11 -2.31
H 0.82 1.41 -1.20

Product (Å), 52 kJ/mol from the start
C 1.77 -0.62 1.25
C 0.99 0.57 0.75
C -0.52 0.50 0.84
C -0.73 0.54 -0.49
C -1.90 0.51 -1.39
F -1.47 -2.42 0.34
C 0.74 0.69 -0.79
Cl 1.44 -0.57 -1.84
H 2.82 -0.55 0.96
H 1.73 -0.66 2.34
H 1.37 -1.55 0.86
H 1.41 1.50 1.16
H -1.08 -1.58 0.28
H -1.20 0.47 1.69
H -2.82 0.35 -0.84
H -1.98 1.46 -1.93
H -1.79 -0.28 -2.14
H 1.03 1.65 -1.22

Changing bonds at start, saddle and product (Å; atoms numbered as listed): C3-H13 1.09, 1.28, 2.22; C4-F6 1.39, 1.98, 3.16; F6-H13 2.52, 1.33, 0.93


CC/C=C(/C)NN → CCC/C(C)=N/N ([1,3] hydrogen shift)

Start (Å)
C 2.32 -0.84 1.46
C 1.56 -0.58 0.16
C 0.08 -0.76 0.34
C -0.89 -0.11 -0.33
C -2.34 -0.33 -0.08
N -0.60 0.75 -1.40
N -1.37 1.95 -1.42
H 2.14 -1.85 1.82
H 3.39 -0.71 1.33
H 1.99 -0.15 2.24
H 1.93 -1.27 -0.61
H 1.79 0.43 -0.19
H -0.24 -1.51 1.06
H -2.84 -0.64 -1.00
H -2.47 -1.11 0.67
H -2.83 0.58 0.27
H 0.40 0.93 -1.49
H -0.90 2.68 -0.89
H -1.45 2.26 -2.37

Saddle point (Å), 239 kJ/mol above the start
C 1.67 -0.41 1.64
C 1.59 -0.52 0.12
C 0.27 -1.12 -0.37
C -0.85 -0.24 -0.48
C -2.03 -0.04 0.40
N -0.67 0.40 -1.64
N -1.20 1.70 -1.78
H 1.53 -1.39 2.10
H 2.64 -0.02 1.96
H 0.89 0.25 2.02
H 2.42 -1.14 -0.24
H 1.74 0.47 -0.33
H 0.08 -2.10 0.06
H -2.86 0.41 -0.14
H -2.32 -1.01 0.81
H -1.77 0.59 1.25
H 0.32 -0.39 -1.76
H -0.64 2.37 -1.27
H -1.15 1.94 -2.76

Product (Å), -46 kJ/mol from the start
C 1.52 -0.43 1.52
C 1.68 -0.72 0.03
C 0.38 -1.10 -0.68
C -0.66 -0.02 -0.68
C -1.57 0.17 0.50
N -0.73 0.72 -1.73
N -1.72 1.70 -1.74
H 1.06 -1.28 2.03
H 2.49 -0.24 1.98
H 0.89 0.44 1.69
H 2.40 -1.53 -0.10
H 2.10 0.16 -0.47
H -0.04 -1.99 -0.20
H -2.61 0.16 0.17
H -1.42 -0.62 1.24
H -1.40 1.12 1.00
H 0.60 -1.35 -1.72
H -1.84 2.15 -0.84
H -1.47 2.38 -2.43

Bond lengths, start to saddle to product (Å; atoms in order): N6-H17 1.01, 1.27, 2.46; C3-H17 2.51, 1.56, 1.09